Loss of methylamine: 6 computed examples (gas phase, electronic energies; products apart; closed-shell steps only; from a machine-learned potential, ±0.6 kcal/mol)

barrier, reaction energy in kcal/mol
CCCC(CCO)NC | CCC/C=C/CO.CN | 64.8 | 17.0
CNC1(C)C=CCC1 | CC1=CCC=C1.CN | 68.8 | 13.6
C/C=C(\N)CCNC | C=C/C(N)=C/C.CN | 65.7 | 17.4
C=C=CC(C)(S)CN | C=C=CC(C)=S.CN | 73.0 | 17.6
CC(C)=CC(C)(O)CN | CC(=O)C=C(C)C.CN | 91.9 | 10.9
CCC(O)(CC)NC | C/C=C(/O)CC.CN | 71.0 | 20.4